[R]C(=O)CCC=O ([1,3] hydrogen shift): computed barriers for 18 substituents R (electronic energies, gas phase; closed-shell steps only; lowest routes found; machine-learned potential)

R = hydroxy: O=CCCC(=O)O → O=CCC=C(O)O

barrier, kcal/mol
CC(C)C(=O)CCC=O → CC(C)/C(O)=C/CC=O: 73.1 ± 0.4
C=CCC(=O)CCC=O → C=CC/C(O)=C/CC=O: 72.0 ± 0.4
CC(C)(C)C(=O)CCC=O → CC(C)(C)/C(O)=C/CC=O: 56.5 ± 0.4
C[Si](C)(C)C(=O)CCC=O → C[Si](C)(C)/C(O)=C/CC=O: 67.7 ± 0.7
O=CCCC(=O)c1ccc(C(F)(F)F)cc1 → O=CC/C=C(\O)c1ccc(C(F)(F)F)cc1: 72.9 ± 1.1
O=CCCC(=O)O → O=CCC=C(O)O: 69.5 ± 0.3
O=CCCC(=O)CCO → O=CC/C=C(\O)CCO: 73.5 ± 0.4
O=CCCC(=O)C1CC1 → O=CC/C=C(\O)C1CC1: 71.0 ± 0.4
O=CCCC(=O)c1ccccc1 → O=CC/C=C(\O)c1ccccc1: 70.9 ± 0.5
CSC(=O)CCC=O → CS/C(O)=C/CC=O: 74.0 ± 0.6
O=CCCC(=O)S → O=CC/C=C(\O)S: 76.7 ± 0.5
C#CC(=O)CCC=O → C#C/C(O)=C/CC=O: 73.5 ± 0.3
O=CCCC(=O)c1ccc(Cl)cc1 → O=CC/C=C(\O)c1ccc(Cl)cc1: 73.0 ± 0.9
COCC(=O)CCC=O → COC/C(O)=C/CC=O: 75.5 ± 0.4
N#CCC(=O)CCC=O → N#CC/C(O)=C/CC=O: 74.3 ± 0.6
O=CCCC(=O)C(F)F → O=CC/C=C(\O)C(F)F: 78.1 ± 0.6
O=CCCC(=O)C(=O)O → O=CC/C=C(\O)C(=O)O: 77.2 ± 0.4
O=CCCC(=O)c1ccncc1 → O=CC/C=C(\O)c1ccncc1: 70.2 ± 0.8